Ring closure (ring of 5), calculated (electronic energies, gas phase; closed-shell steps only; machine-learned potential)

(barrier, reaction energy; eV)
- C=C(O)C(=C=C=C=O)CC=N → C=C(O)C1=C(C#C[O-])[NH+]=CC1: 0.16 ± 0.03, -0.47 ± 0.03
- C=C=C(F)NC=C → C=C1CC=[NH+][C-]1F: 1.17 ± 0.02, 0.01 ± 0.02
- C=NC1=C2NC2CC1 → C1CC2[C-]3C1=NC[NH+]32: 1.47 ± 0.03, 0.66 ± 0.02
- C=C(S)N(C)/C=C/N → C[N+]1=C(S)CC(N)[CH-]1: 2.40 ± 0.02, 0.46 ± 0.02
- CO/C(N)=C(/C)CCCN → CO[C-](N)C1(C)CCC[NH2+]1: 2.60 ± 0.03, 2.25 ± 0.03
- O=C1CC=C(F)C(=O)C1=S → O=C1CC2[S+]=C1C([O-])=C2F: 2.62 ± 0.03, 2.39 ± 0.09